Easiest reactions found, calculated (gas phase, electronic energies; reactants and products apart)

# C=N[C@@]1(C)NC[C@H]1C
1. C=CCN/C(C)=N/C; barrier 209 ± 2 kJ/mol; energy change -34 ± 2 kJ/mol
2. C/C=C/N/C(C)=N\C; barrier 242 ± 9 kJ/mol; energy change -38 ± 2 kJ/mol
3. CC1=NCNCC1C; barrier 251 ± 9 kJ/mol; energy change -96 ± 2 kJ/mol  ([1,3] shift of a group)
4. C=N.C=N/C(C)=C\C; barrier 265 ± 9 kJ/mol; energy change 74 ± 2 kJ/mol  (retro-[2+2] cycloaddition)

# C=C(C)O[C@@]1(C)CC2=N[C@@H]2C1
1. CC(C)=O.CC1=CC2=NC2C1; barrier 182 ± 3 kJ/mol; energy change 31 ± 3 kJ/mol  (loss of acetone)
2. C=C1CC2=NC2C1.CC(C)=O; barrier 189 ± 3 kJ/mol; energy change 23 ± 3 kJ/mol  (loss of acetone)
3. CC(C)=O.CC1=CC2N=C2C1; barrier 189 ± 3 kJ/mol; energy change 16 ± 3 kJ/mol  (loss of acetone)
4. C=C=C.C[C@]1(O)CC2=N[C@@H]2C1; barrier 346 ± 3 kJ/mol; energy change 135 ± 3 kJ/mol

# CC(Cl)=C(N)N.N=COC=C=O
1. C=C(Cl)C(N)(N)C(=O)COC=N; barrier 177 ± 4 kJ/mol; energy change -121 ± 4 kJ/mol  (addition)